Easiest reactions found, calculated (gas phase, no zero-point energy; relative to separate molecules; products apart, ions in contact)

Reactions of CC#CC(F)C(C)=S

| product | barrier (kJ/mol) | reaction energy (kJ/mol) | kind |
|---|---|---|---|
| Cc1cc(F)c(C)s1 | 176 ± 2 | -203 ± 2 |  |
| CC1=C=C(F)C(C)S1 | 195 ± 2 | +57 ± 2 |  |
| C=C=C1[C@H](F)[C@@]1(C)S | 195 ± 2 | +91 ± 2 |  |
| CC#C/C(F)=C(/C)S | 240 ± 2 | -13 ± 2 | [1,3] hydrogen shift |
| C=C(S)C(F)C#CC | 255 ± 2 | +15 ± 2 | [1,3] hydrogen shift |
| CC1=C=CC(C)(F)S1 | 256 ± 2 | +90 ± 9 |  |
| C=C=C=CC(C)=S.F | 290 ± 3 | +58 ± 2 | loss of hydrogen fluoride |

* * *

Reactions of CN(COC1=CC1)C(=O)O

| product | barrier (kJ/mol) | reaction energy (kJ/mol) | kind |
|---|---|---|---|
| CNCOC1=CC1.O=C=O | 186 ± 3 | +16 ± 3 | loss of carbon dioxide |

* * *

Reactions of S[C@]12CCN[C@H]1N2

| product | barrier (kJ/mol) | reaction energy (kJ/mol) | kind |
|---|---|---|---|
| NC1NCCC1=S | 128 ± 2 | -71 ± 2 |  |
| N=C1CCNC1S | 129 ± 2 | -73 ± 2 |  |
| N[C@@]12CCN[C@@H]1S2 | 187 ± 2 | -84 ± 2 |  |
| S=C1CCNCN1 | 219 ± 2 | -118 ± 2 |  |
| NCCC1(S)C=N1 | 227 ± 2 | +83 ± 2 |  |
| N=CNCCC=S | 231 ± 2 | -43 ± 2 |  |
| NC1(S)C=NCC1 | 248 ± 2 | -76 ± 2 |  |
| SC1=NCNCC1 | 272 ± 2 | -81 ± 2 |  |
| C1CC2=NC2N1.S | 314 ± 2 | +190 ± 2 | loss of hydrogen sulfide |

* * *

Reactions of C=C=CN.O=C1CNC1=S

| product | barrier (kJ/mol) | reaction energy (kJ/mol) | kind |
|---|---|---|---|
| C=C(C=N)C1(S)NCC1=O | 40 ± 3 | -118 ± 3 | addition |
| C=C(C=[NH2+])SC1=C([O-])CN1 | 83 ± 9 | +39 ± 9 | addition |
| NC#CCC1(O)CNC1=S | 118 ± 3 | -77 ± 3 | addition |
| C#C[C@H](N)S[C@H]1NCC1=O | 125 ± 3 | -12 ± 3 | addition |

* * *

Reactions of O=C1CCC1C(F)(F)F

| product | barrier (kJ/mol) | reaction energy (kJ/mol) | kind |
|---|---|---|---|
| C=C.O=C=CC(F)(F)F | 229 ± 3 | +122 ± 3 | retro-[2+2] cycloaddition |
| C=C=O.C=CC(F)(F)F | 230 ± 3 | +106 ± 3 | retro-[2+2] cycloaddition |
| O=C(F)CCC=C(F)F | 248 ± 3 | -4 ± 3 |  |
| F.O=C1CCC1=C(F)F | 301 ± 3 | +123 ± 3 | loss of hydrogen fluoride |
| O=C[C@H]1C[C@H]1C(F)(F)F | 339 ± 3 | +31 ± 3 |  |
| OC1=C(C(F)(F)F)CC1 | 341 ± 3 | +47 ± 3 | [1,3] hydrogen shift |
| OC1=CCC1C(F)(F)F | 342 ± 3 | +52 ± 3 |  |
| O=C1CCC(F)C1(F)F | 379 ± 3 | -7 ± 3 |  |

* * *

Reactions of CS/C(C)=C1/CNC1F

| product | barrier (kJ/mol) | reaction energy (kJ/mol) | kind |
|---|---|---|---|
| CS/C(C)=C1\C=NC1.F | 171 ± 3 | +47 ± 3 | loss of hydrogen fluoride |
| C.CC(=S)C1=C(F)NC1 | 310 ± 3 | +46 ± 3 | loss of methane |
| CC(=S)[C@]1(C)CN[C@H]1F | 329 ± 9 | -39 ± 3 | [1,3] shift of a group |
| CS[C@H](C)[C@@]12CN1[C@@H]2F | 357 ± 3 | +68 ± 3 |  |

* * *

Reactions of O=C1CCC1Cl

| product | barrier (kJ/mol) | reaction energy (kJ/mol) | kind |
|---|---|---|---|
| C=C.O=C=CCl | 214 ± 2 | +148 ± 2 | retro-[2+2] cycloaddition |
| C=C=O.C=CCl | 239 ± 2 | +101 ± 2 | retro-[2+2] cycloaddition |
| O=C(Cl)C1CC1 | 255 ± 2 | -28 ± 2 |  |
| Cl.O=C1C=CC1 | 282 ± 2 | +79 ± 2 | loss of hydrogen chloride |
| O=CC/C=C/Cl | 299 ± 2 | +12 ± 2 |  |
| O=CC1(Cl)CC1 | 303 ± 2 | +25 ± 2 |  |
| O=C1CC(Cl)C1 | 336 ± 2 | -5 ± 2 |  |
| OC1=CCC1Cl | 344 ± 2 | +51 ± 2 |  |
| O=C1CC1CCl | 344 ± 2 | +84 ± 2 |  |

* * *

Reactions of C/C=N/C(N)=O.CC(=O)C(=O)F

| product | barrier (kJ/mol) | reaction energy (kJ/mol) | kind |
|---|---|---|---|
| CC(=O)[C@]1(F)OC(N)=N[C@@H](C)O1 | 75 ± 4 | -17 ± 4 | [4+2] cycloaddition |
| C=CN(C(N)=O)C(C)(O)C(=O)F | 122 ± 4 | -47 ± 4 | addition |

* * *

Reactions of CC1(OCS)COCO1

| product | barrier (kJ/mol) | reaction energy (kJ/mol) | kind |
|---|---|---|---|
| C=S.CC1(O)COCO1 | 171 ± 3 | +68 ± 3 |  |
| C=C(COCO)OCS | 259 ± 3 | +66 ± 3 |  |
| C=C1COCO1.OCS | 263 ± 3 | +91 ± 3 |  |
| CC(=O)COCOCS | 291 ± 3 | +9 ± 3 |  |
| C=O.CC1=[O+]COC1.[SH-] | 371 ± 9 | +350 ± 9 |  |

* * *

Reactions of CCC[C@](C)(Cl)C[C@@H](C)CC

| product | barrier (kJ/mol) | reaction energy (kJ/mol) | kind |
|---|---|---|---|
| CC/C=C(/C)CC(C)CC.Cl | 202 ± 3 | +75 ± 3 | loss of hydrogen chloride |

* * *

Reactions of NCNC(=O)CCS

| product | barrier (kJ/mol) | reaction energy (kJ/mol) | kind |
|---|---|---|---|
| NCNC1(O)CCS1 | 161 ± 2 | +100 ± 2 |  |
| C=N.N=C(O)CCS | 177 ± 2 | +138 ± 2 |  |
| NCN.O=C1CCS1 | 182 ± 2 | +110 ± 2 |  |
| [NH3+]C/N=C(\[O-])CCS | 198 ± 2 | +164 ± 2 | [1,3] hydrogen shift |
| NC/N=C(\O)CCS | 205 ± 2 | +56 ± 2 |  |
| N=C(CCS)OCN | 228 ± 2 | +64 ± 2 | [1,3] shift of a group |
| NCN/C(O)=C\CS | 270 ± 2 | +104 ± 2 | [1,3] hydrogen shift |
| OC1(CCS)NCN1 | 324 ± 2 | +131 ± 2 |  |
| CCS.NCN=C=O | 380 ± 2 | +82 ± 2 |  |

* * *

Reactions of CC1(C)[C@H]2[C@@H](Cl)N21

| product | barrier (kJ/mol) | reaction energy (kJ/mol) | kind |
|---|---|---|---|
| CC(C)=C/N=C/Cl | 110 ± 2 | -142 ± 2 |  |
| CC1(C)N=CC1Cl | 141 ± 2 | -110 ± 2 |  |
| CC(C)=N/C=C\Cl | 161 ± 9 | -131 ± 2 |  |
| CC1(C)[C-]2C(Cl)[NH+]21 | 257 ± 2 | +168 ± 2 | [1,2] hydrogen shift |
| C=C(C)[C@@H]1N[C@@H]1Cl | 303 ± 2 | -67 ± 2 |  |